Loss of formaldehyde, calculated barrier (gas phase, electronic energies; closed-shell steps only)

(barrier; kJ/mol)
N#C[C@@]1(CO)C[C@H]1CF → C=O.N=C=C1CC1CF: 256 ± 3
COC#CSCO → C=O.COC=C=S: 142 ± 2
COC(C=O)NC[SiH2]O → C=O.O/C=C/NC[SiH2]O: 227 ± 3
O=C(Br)C(=O)CCO → C=C(O)C(=O)Br.C=O: 169 ± 2
COC#CSCO → C=O.COC#CS: 215 ± 2
OCC1CC=C1O → C=O.OC1=CCC1: 183 ± 1
CCC(C)(F)CC(=O)OC → C=O.CCC(C)(F)CC=O: 339 ± 3
CCC(C)(F)CC(=O)OC → C=O.CCC(C)(F)C[C]O: 445 ± 3
COCC1C=CC=N/C1=[O+]\C → C=O.C[O+](C)c1ccccn1: 254 ± 3
CC=C=C(C)C(C)(C)CO → C/C=C\C(C)=C(C)C.C=O: 166 ± 2
C=CN(NC)C(Cl)CO → C=CN(CCl)NC.C=O: 434 ± 3
COC(C)(C)C(C)F → C=O.CC(C)C(C)F: 372 ± 9